Isomers by computed energy, kcal/mol (electronic energies, gas phase; best shapes found; ±0.5 kcal/mol)

C=N/C=C/N(N)CN < C/N=C/C1NN1CN < C=NC/C=[N+](\[NH-])CN
0, 9, 15

N#CC=N < C=NC#N < [CH]NC#N < C#[N+][C-]=N
0, 7, 52, 62

C=CC1(C)CO/C1=C/SCl < C=CC(C)(CO)C(Cl)=C=S < C=CC(C)(C#CSCl)CO
0, 2, 14

N#C/C=C(O)/C=C/O < N=C=CC(=O)/C=C/O < N#C[C@H]1C(O)=C[C@@H]1O < N=C=C=C(O)/C=C/O < N=C=CC(O)=C=CO
0, 17, 18, 39, 48

O=C(F)CCl < O=C(Cl)CF < O=CC(F)Cl < O/C(Cl)=C/F < FC1(Cl)CO1
0, 8, 19, 29, 35

O=NOCC(=O)Cl < O=C(Cl)C[N+](=O)[O-] < O=C(Cl)/C=[N+](/[O-])O < O=C(CCl)[N+](=O)[O-] < C=[N+]([O-])OC(=O)Cl
0, 2, 7, 10, 16